Isomers by computed energy, kcal/mol (electronic energies, gas phase; best shapes found; ±0.4 kcal/mol)

C/C(O)=[O+]/CC(C)(C)C < CC1(C)C[OH+]C(C)(O)C1 < C[C+](C)CCOC(C)O
0.0, 5.5, 32.4